Calculated reactions (gas phase, electronic energies; products apart; machine-learned potential, ±0.6 kcal/mol)

reactant: CN[C:1](O)(P(C)[OH:3])[F:2]
product: CN/[C:1](O)=[P+](/C)[O-:3].[FH:2]
bonds: broken C1–F2, O3–H4; formed F2–H4
reaction energy: 16 kcal/mol
barrier: 10 kcal/mol

reactant: CP(O)[C:2](O)([NH:1]C)[F:3]
product: CP(O)/[C:2](O)=[N:1]\C.[FH:3]
bonds: broken N1–H4, C2–F3; formed F3–H4
reaction energy: 8 kcal/mol
barrier: 34 kcal/mol

reactant: CP(O)[C:2](F)([NH:1]C)[OH:3]
product: CP(O)[C:2](F)=[O:3].C[NH2:1]
bonds: broken N1–C2, O3–H4; formed N1–H4
reaction energy: 7 kcal/mol
barrier: 35 kcal/mol

reactant: CP(O)[C:2](F)([NH:1]C)[OH:3]
product: CP(O)/[C:2](F)=[N:1]/C.[OH2:3]
bonds: broken N1–H4, C2–O3; formed O3–H4
reaction energy: 11 kcal/mol
barrier: 46 kcal/mol